Calculated reactions and barriers (gas phase, electronic energies; relative to separate molecules; ±0.5 kcal/mol)

reactant: C=C[CH:4]=[CH2:3].FC(F)/[CH:1]=C/C=[CH2:2]
product: C=C[C@H:4]1[C@@H:1](C(F)F)C=C[CH2:2][CH2:3]1
bonds: formed C1–C4, C2–C3
barrier: 23 kcal/mol
reaction energy: -38 kcal/mol

reactant: C(C=[CH2:4])=[CH2:3].CO/C=C\[CH:2]=[CH2:1]
product: CO/C=C\[CH:2]1[CH2:1][CH2:3]C=C[CH2:4]1
bonds: formed C1–C3, C2–C4
barrier: 25 kcal/mol
reaction energy: -40 kcal/mol

reactant: C=C[CH:4]=[CH2:3].CO/[CH:2]=C\C=[CH2:1]
product: C=C[C@H:4]1[CH2:1]C=C[C@@H:2](OC)[CH2:3]1
bonds: formed C1–C4, C2–C3
barrier: 27 kcal/mol
reaction energy: -37 kcal/mol

reactant: C(C=[CH2:2])=[CH2:1].C=C/[CH:3]=[CH:4]\OC
product: C=C[C@@H:3]1[CH2:1]C=C[CH2:2][C@@H:4]1OC
bonds: formed C1–C3, C2–C4
barrier: 28 kcal/mol
reaction energy: -38 kcal/mol

reactant: C=C[CH:2]=[CH2:1].CO/[CH:4]=C\C=[CH2:3]
product: C=C[C@@H:2]1[CH2:1][C@@H:4](OC)C=C[CH2:3]1
bonds: formed C1–C4, C2–C3
barrier: 28 kcal/mol
reaction energy: -38 kcal/mol

reactant: C(/C=[CH:1]/c1ccncc1)=[CH2:2].C=C[CH:4]=[CH2:3]
product: C=C[C@H:4]1[C@@H:1](c2ccncc2)C=C[CH2:2][CH2:3]1
bonds: formed C1–C4, C2–C3
barrier: 20 kcal/mol
reaction energy: -36 kcal/mol